[1,2] hydrogen shift: 6 computed examples (gas phase, electronic energies; closed-shell steps only)

barrier, reaction energy in kJ/mol
CC/N=C(\C)N(C)O | CC/N=C(\C)[NH+](C)[O-] | 210 ± 2 | 93 ± 2
CCC1(OC)C=NOC1 | CCC1(OC)[C]NOC1 | 309 ± 3 | 145 ± 3
COC1C=CO1 | COC1=[O+][CH-]C1 | 277 ± 1 | 179 ± 1
Cc1c(Cl)sncc1=N | Cc1c(Cl)s[nH+][c-]c1=N | 361 ± 3 | 181 ± 3
[C-]1=CCP=[NH+]1 | [C]1CC=PN1 | 53 ± 2 | -80 ± 2
COC(C)C(=O)N(C)O | COC(C)C(=O)[NH+](C)[O-] | 230 ± 3 | 112 ± 3